Loss of water: 6 computed examples (gas phase, electronic energies; products apart; closed-shell steps only; machine-learned potential)

barrier, reaction energy in kcal/mol
OC(S)C#C/C=C/F → F/C=C/C#CC=S.O: 41 ± 1, 8 ± 1
CCC(C=N)N(O)S → CCC(C=N)N=S.O: 41 ± 1, -10 ± 2
CNNC(C)(O)C[SiH3] → C/N=[NH+]/[C-](C)C[SiH3].O: 45 ± 1, 27 ± 1
B/C(N)=C(/O)C1(C)CC1 → BC(=C=N)C1(C)CC1.O: 73 ± 1, 18 ± 1
OC(CNCl)C1=CCCC1 → ClN/C=C/C1=CCCC1.O: 73 ± 1, 9 ± 1
C[C@H](ON)[C@](C)(O)F → C=C(F)C(C)ON.O: 81 ± 1, 26 ± 1